Computed activation energies (gas phase, no zero-point energy; machine-learned potential, ±3 kJ/mol)

Reactions of O=C(CBr)/C(Cl)=C(\F)CS

| product | barrier (kJ/mol) |
|---|---|
| O/C(CBr)=C(/Cl)C1(F)CS1 | 153 |
| FC1(CS)OC(CBr)=C1Cl | 203 |
| O=C(CBr)[C@H](Cl)[C@@]1(F)CS1 | 236 |
| O/C(CBr)=C(Cl)\C(F)=C\S | 245 |
| F.O=C(CBr)C(Cl)=C=CS | 334 |